Calculated reactions, lowest barriers found (gas phase, electronic energies; products apart; closed-shell steps only)

**CCNC(C)C(C)=C=O**

| product | barrier (kcal/mol) | reaction energy (kcal/mol) |
|---|---|---|
| CCN1C(=O)[C@@H](C)[C@H]1C | 58.5 ± 0.6 | -22.2 ± 0.6 |
| C=CC(C)=C=O.CCN | 69.4 ± 0.6 | 16.9 ± 0.6 |
| C.CC/N=C\C(C)=C=O | 83.7 ± 2.1 | 13.1 ± 0.6 |

**C/C=C(\C=O)C(C)C=O**

| product | barrier (kcal/mol) | reaction energy (kcal/mol) |
|---|---|---|
| C=C/C(=C\O)C(C)C=O | 34.5 ± 0.4 | 8.9 ± 0.4 |
| C/C=C1/C(C)=COC1O | 46.7 ± 0.4 | -2.3 ± 0.4 |
| C[C@@H]1C2=CO[C@@H]1O[C@@H]2C | 59.2 ± 0.5 | 56.6 ± 0.4 |
| C[C@@H]1CO[C@H](C)C1=C=O | 68.5 ± 0.4 | 3.4 ± 0.4 |
| C[C@@H]1CO[C@@H](C)C1=C=O | 69.2 ± 0.4 | 3.4 ± 0.4 |
| C/C=C(C=O)/C(C)=C\O | 74.7 ± 0.4 | 3.0 ± 0.4 |
| C[C@@H]1C(=C=O)[C@@H](C)C1O | 75.3 ± 0.4 | 15.9 ± 0.4 |

**CCO/C(O)=C1/C=CCS1**

| product | barrier (kcal/mol) | reaction energy (kcal/mol) |
|---|---|---|
| C=C/C=C1\SC1(O)OCC | 41.4 ± 0.8 | 23.8 ± 0.7 |
| CCO.O=C=C1C=CCS1 | 43.2 ± 0.7 | 20.2 ± 0.7 |
| CCOC(=O)C1C=CCS1 | 48.8 ± 0.7 | -21.5 ± 0.7 |
| CCOC(=O)C1=CCCS1 | 57.5 ± 0.7 | -24.4 ± 0.7 |
| C[C@@H]1O[C@]1(O)C1=CCCS1 | 91.1 ± 0.7 | 3.4 ± 0.7 |